Easiest reactions found, calculated (electronic energies, gas phase; products apart; ±0.02 eV)

OCCC1=NCCC1

| product | barrier (eV) | reaction energy (eV) |
|---|---|---|
| C=C1CCCN1.C=O | 1.59 | 1.31 |
| C=CC1=NCCC1.O | 2.97 | 0.57 |
| OCCC1=[NH+][CH-]CC1 | 3.58 | 1.80 |
| C=C=NCCC.C=O | 3.97 | 2.20 |
| C=O.CC1=NCCC1 | 4.20 | 0.94 |
| C=N/C(=C\C)CCO | 4.30 | 1.09 |
| CCCN=C=CCO | 4.66 | 1.39 |